Easiest reactions found, calculated (electronic energies, gas phase; products apart, ions in contact)

From C=NC(F)CC

| product | barrier (kJ/mol) | reaction energy (kJ/mol) |
|---|---|---|
| C#[N+][CH-]CC.F | 221 ± 2 | 190 ± 2 |
| C=N/C=C\C.F | 222 ± 2 | 65 ± 2 |
| C=N/C=C/C.F | 224 ± 2 | 65 ± 2 |
| C/N=C\F.C=C | 241 ± 2 | 104 ± 2 |
| C[C@H]1[C@H](F)N1C | 319 ± 2 | 81 ± 2 |
| CC/C(F)=N\C | 330 ± 2 | -17 ± 2 |
| FC1CCCN1 | 390 ± 2 | -59 ± 2 |
| C#N.C=CC.F | 527 ± 2 | 88 ± 2 |

From C=C(F)C(=N)/C=C(\O)CC

| product | barrier (kJ/mol) | reaction energy (kJ/mol) |
|---|---|---|
| C=C(F)/C(N)=C/C(=O)CC | 21 ± 3 | -20 ± 3 |
| C=C(F)/C(N)=C/C(O)=C\C | 294 ± 3 | 48 ± 3 |

From C[C@](N)(Cl)[C@@H](O)S

| product | barrier (kJ/mol) | reaction energy (kJ/mol) |
|---|---|---|
| CC(=[NH2+])C(O)S.[Cl-] | 99 ± 2 | 35 ± 2 |
| C=C(N)C(O)S.Cl | 106 ± 2 | 90 ± 2 |
| CC(N)(Cl)C=S.O | 176 ± 2 | 75 ± 2 |
| CC(N)C(=O)S.Cl | 186 ± 2 | 21 ± 2 |
| CC(N)(Cl)C=O.S | 215 ± 2 | 61 ± 2 |
| N[C@@H](CCl)[C@@H](O)S | 243 ± 2 | 24 ± 2 |

From C=NC(O)=C(C)C

| product | barrier (kJ/mol) | reaction energy (kJ/mol) |
|---|---|---|
| C=C(C)/C(O)=N\C | 139 ± 2 | -26 ± 2 |
| CC1(C)CN=C1O | 152 ± 2 | -21 ± 2 |
| C=[NH+]C([O-])=C(C)C | 182 ± 2 | 75 ± 2 |
| CN1C(=O)C1(C)C | 226 ± 2 | 38 ± 2 |
| C=C(C)/C(O)=N/C | 314 ± 2 | -32 ± 2 |
| CC1CCN=C1O | 333 ± 2 | -110 ± 2 |
| C=N[C@]1(O)C[C@H]1C | 334 ± 2 | 51 ± 2 |

From CNC(O)C(C)(C)NC

| product | barrier (kJ/mol) | reaction energy (kJ/mol) |
|---|---|---|
| CN.CNC(C)(C)C=O | 165 ± 3 | 67 ± 3 |
| C/N=C/C(C)(C)NC.O | 234 ± 3 | 46 ± 3 |
| CNC(C)C.CNC=O | 348 ± 3 | 3 ± 3 |

From C=C=C(COC)OCC(C)C

| product | barrier (kJ/mol) | reaction energy (kJ/mol) |
|---|---|---|
| C=CC(=C)OCC(C)C.C=O | 208 ± 2 | -41 ± 2 |
| C#CC(=C)OCC(C)C.CO | 303 ± 2 | 55 ± 2 |
| C.C=C=C(C=O)OCC(C)C | 371 ± 9 | -10 ± 2 |